Easiest reactions found, calculated (electronic energies, gas phase; products apart, ions in contact; closed-shell steps only)

product, barrier, reaction energy (kcal/mol)

**CC(=N)OCc1ccc(C(F)(F)F)cc1**
C=C1C=CC(C(F)(F)F)=CC1NC(C)=O	48 ± 1	13 ± 1  ([3,3] sigmatropic shift)
CC#N.OCc1ccc(C(F)(F)F)cc1	64 ± 1	11 ± 1
C=C=N.OCc1ccc(C(F)(F)F)cc1	82 ± 1	39 ± 1


**COC(=O)COC(C)=N**
CO/C([O-])=C/OC(C)=[NH2+]	39 ± 1	37 ± 1  ([1,4] hydrogen shift)
CC#N.COC(=O)CO	63 ± 1	9 ± 1
C=C1NC(O)(OC)CO1	67 ± 1	22 ± 1
CO/C(O)=C\OC(C)=N	77 ± 1	32 ± 1  ([1,3] hydrogen shift)
COCC(=O)OC(C)=N	101 ± 1	12 ± 1


**CCC(F)OC(C)(C)N**
CC(C)(N)F.CCC=O	42 ± 1	9 ± 1
CC(C)=N.CCC(O)F	43 ± 1	14 ± 1
C=C(C)N.CCC(O)F	45 ± 1	18 ± 1


**N=C(CS)OCCCl**
O=C(CS)NCCCl	57 ± 1	-17 ± 1  ([1,3] shift of a group)
C=COC(=N)CS.Cl	66 ± 1	20 ± 1  (loss of hydrogen chloride)
N#CCS.OCCCl	67 ± 1	14 ± 1
N/C(=C/S)OCCCl	68 ± 1	13 ± 1  ([1,3] hydrogen shift)
CC(Cl)OC(=N)CS	73 ± 1	-2 ± 1
C=CCl.N=C(O)CS	75 ± 1	16 ± 1
N=C=CS.OCCCl	80 ± 1	37 ± 1
CS.N#COCCCl	110 ± 1	29 ± 1  (loss of methanethiol)


**CC1=NC(C)(CF)N1CBr**
C/C(CF)=N/C(C)=N/CBr	25 ± 1	-3 ± 1  (ring opening)
C/C(CF)=N\C(C)=N\CBr	26 ± 1	-2 ± 1  (ring opening)
C/C(CF)=N\CBr.CC#N	67 ± 1	4 ± 1  (retro-[2+2] cycloaddition)


**CNOC1=CCC1**
C=N.O=C1CCC1	27 ± 1	-33 ± 1
CNC1CCC1=O	30 ± 2	-50 ± 1  ([1,3] shift of a group)


**CCC1C[NH2+]1**
CCCC=[NH2+]	52 ± 1	-14 ± 1
C=[NH+]CCC	67 ± 1	-6 ± 1
C1=[NH+]C1.CC	80 ± 1	59 ± 1  (loss of ethane)
C/C=C/[NH2+]C	86 ± 2	-5 ± 1
C1=C[NH2+]1.CC	127 ± 1	60 ± 1  (loss of ethane)


**COC(=N)CC(C)(C)C**
CNC(=O)CC(C)(C)C	57 ± 1	-16 ± 1  ([1,3] shift of a group)
C=C(C)C.C=C(N)OC	69 ± 1	35 ± 1
CO/C(N)=C/C(C)(C)C	75 ± 1	16 ± 1  ([1,3] hydrogen shift)
CC(C)(C)C=C=N.CO	82 ± 1	39 ± 1  (loss of methanol)
CO/C(N)=C\C(C)(C)C	88 ± 1	17 ± 1  ([1,3] hydrogen shift)


**CS(=O)(=O)COC(=N)CCN**
CS(=O)([O-])=COC(=[NH2+])CCN	38 ± 1	36 ± 1  ([1,4] hydrogen shift)
C=S1(=O)COC(N)(CCN)O1	57 ± 1	45 ± 1
CS1(=O)(O)COC(CCN)=N1	57 ± 1	40 ± 1


**CCCC(=N)OCC(F)F**
CCCC(=O)NCC(F)F	60 ± 1	-19 ± 1  ([1,3] shift of a group)
CCCC#N.OCC(F)F	63 ± 1	9 ± 1
CC/C=C(/N)OCC(F)F	73 ± 1	14 ± 1  ([1,3] hydrogen shift)
CCCC(=N)O/C=C/F.F	74 ± 1	24 ± 1  (loss of hydrogen fluoride)
CCCC(=N)O/C=C\F.F	74 ± 1	23 ± 1  (loss of hydrogen fluoride)
C=C(F)F.CCCC(=N)O	89 ± 1	17 ± 1
CCC.N#COCC(F)F	107 ± 1	31 ± 1


**BC/C(N)=N/OC**
B/C=C(/N)NOC	41 ± 1	3 ± 1  ([1,3] hydrogen shift)
BCC(=N)NOC	71 ± 1	11 ± 1


**CC(=N)OCc1ccc(C)cc1**
C=C1C=CC(C)=CC1NC(C)=O	49 ± 1	12 ± 1  ([3,3] sigmatropic shift)
CC#N.Cc1ccc(CO)cc1	64 ± 1	11 ± 1